Calculated barriers (gas phase, no zero-point energy; machine-learned potential)

{"reactant": "C/C=C/[C@@H](OC)[C@H](C)P", "reactions_kcal_mol": [{"product": "CC/C=C\\OC.CC=P", "barrier": 47.6, "error": 0.6}, {"product": "CC/C=C/OC.CC=P", "barrier": 50.2, "error": 0.6}, {"product": "CC[C@H]1P[C@@H](C)[C@@H]1OC", "barrier": 54.3, "error": 2.1}, {"product": "C=CP.CC/C=C/OC", "barrier": 62.4, "error": 0.6}, {"product": "CC[C@H]1C[C@H](P)[C@@H]1OC", "barrier": 102.1, "error": 0.6}]}


{"reactant": "CCO/C(C)=C(/S)C(C)(O)S", "reactions_kcal_mol": [{"product": "CCO/C(C)=C(/S)C(C)=S.O", "barrier": 40.2, "error": 0.8, "type": "loss of water"}, {"product": "C=C(S)/C(S)=C(/C)OCC.O", "barrier": 74.5, "error": 0.8, "type": "loss of water"}, {"product": "C=C=C(S)C(C)(O)S.CCO", "barrier": 81.1, "error": 0.8, "type": "loss of ethanol"}]}